Ring closure (ring of 4): 12 computed examples (gas phase, no zero-point energy; closed-shell steps only; from a machine-learned potential, ±0.6 kcal/mol)

(barrier, reaction energy; kcal/mol)
COC(=O)/C=C/c1ccc(F)cc1>>COC(=O)[C@@H]1C=C2C=CC(F)=C[C@H]21  61  47
C=C(O)C=C=NC>>C/N=C1\C=C(O)C1  33  -3
C=CC(=O)OC>>COC1=CCO1  65  42
CO/C(=C\O)N=C=S>>COC1=NC(=S)C1O  35  12
C/N=C(\CN)C(Cl)=C=O>>CN1C(=O)C(Cl)=C1CN  14  -3
C=C=C/C(C)=C/C>>C=C1C=C(C)C1C  36  -4
C=C(C)/N=C(\S)C=O>>CC1=NC(S)(C=O)C1  51  9
C=C(C)/C=C\C(=O)OCC>>CCOC(=O)C1C=C(C)C1  41  6
CN(C)COC(=O)/C=C\C(F)F>>CN(C)COC1=CC(C(F)F)O1  65  37
CC(C)=C(Br)N=C=O>>CC1(C)C(=O)N=C1Br  44  16
COC(=O)/C=C/C(F)F>>COC1=CC(C(F)F)O1  65  40
C=C1C(=C=O)OCOCC1C>>CC1COCOC2=C1CC2=O  26  -14